Lowest calculated barriers found (electronic energies, gas phase; reactants and products apart; closed-shell steps only)

product, reaction energy, barrier (kcal/mol)

# COC(N)(N)P(C)C
COC(=N)P(C)C.N	+4.9 ± 0.6	55.1 ± 0.6
C.COC1(N)NP1C	+22.8 ± 0.6	96.1 ± 0.6


# CCC(=O)OCN
C=N.CCC(=O)O	+18.5 ± 0.5	28.4 ± 0.5
C=O.CCC(N)=O	+18.6 ± 0.5	53.3 ± 0.5
C/C=C(/O)OCN	+28.8 ± 0.5	74.9 ± 0.5
CC=C=O.NCO	+42.4 ± 0.5	78.3 ± 0.5


# OCC[C@@H](O)[C@H](O)c1ccco1
OCC[C@H]1O[C@H]2C=CO[C@@H]2[C@H]1O	+31.9 ± 0.5	77.3 ± 0.5
O[C@H]1[C@H](O)C[C@@H](O)[C@@H]2C=C[C@@H]1O2	+57.2 ± 0.5	90.2 ± 0.5


# C/C=N/C=N.C=CC/C=C/F
C[C@@H](C/C=C/F)[C@@H](C)N=C=N	-29.6 ± 0.8	37.7 ± 0.8
C=CC[C@@H](CF)[C@H](C)N=C=N	-27.6 ± 0.8	39.1 ± 0.8


# N=C1CCOC1Br
BrNC1=COCC1	+28.1 ± 0.5	45.5 ± 2.1
NC1=CCOC1Br	-0.8 ± 0.5	74.9 ± 0.5
C=CC(=N)C(O)Br	+8.8 ± 0.5	83.6 ± 0.5
N#CCCOCBr	+1.2 ± 0.5	94.6 ± 0.5


# C=C(/C=C/C)OC(=O)NC
C/C=C/C(C)=O.CN=C=O	+7.7 ± 0.7	45.0 ± 0.7
C=C(O)/C=C/C.CN=C=O	+18.2 ± 0.7	52.4 ± 0.7
C#C/C=C/C.CNC(=O)O	+26.2 ± 0.7	56.4 ± 0.7
C=C=CC(C)OC(=O)NC	+12.7 ± 0.7	59.6 ± 0.7
C=C=C=CC.CNC(=O)O	+34.9 ± 0.7	67.7 ± 0.7
C=C1CC(C)O/C(=N\C)O1	+13.3 ± 0.7	75.4 ± 0.7
CN[C@@]12CC(=C[C@@H](C)O1)O2	+74.0 ± 0.7	82.5 ± 0.7


# CC(N)=C=CS
CC([NH3+])=C=C[S-]	+31.4 ± 0.5	34.0 ± 0.5
C/C(N)=C/C=S	-30.5 ± 0.4	39.1 ± 0.4
C#CC(C)=N.S	+17.8 ± 0.4	41.9 ± 0.4
CC(=N)/C=C/S	-19.2 ± 0.4	45.3 ± 0.5
C#CC(C)(N)S	+6.2 ± 0.4	53.8 ± 0.5


# OCCC(O)CO
O.OC1CCOC1	+5.1 ± 0.3	69.6 ± 0.3
O.O/C=C/CCO	+11.9 ± 0.3	72.2 ± 0.3
O.OC/C=C/CO	+16.1 ± 0.3	72.2 ± 0.3
C=CC(O)CO.O	+12.8 ± 0.3	72.4 ± 0.3
C=C(O)CCO.O	+6.9 ± 0.3	76.8 ± 0.3
O.O/C=C\CCO	+8.6 ± 0.3	77.5 ± 0.3
CO.O=CCCO	+16.5 ± 0.3	87.4 ± 0.3
O=C(CO)CCO.[H][H]	+19.4 ± 0.3	92.4 ± 0.3
CCO.O=CCO	+14.9 ± 0.3	92.7 ± 0.3
O=CCC(O)CO.[H][H]	+22.1 ± 0.3	94.7 ± 0.4
C=O.CC(O)CO	+18.6 ± 0.3	96.1 ± 0.3